Easiest reactions found, calculated (gas phase, no zero-point energy; reactants and products apart; closed-shell steps only; machine-learned potential)

C=NOCC=S.Cn1cnnc1
→ S=CCONCCn1cnnc1: barrier 373 ± 9 kJ/mol, reaction energy -50 ± 4 kJ/mol

CO[C@H]1CCC[C@]1(C)CO
→ C=O.CO[C@H]1CCC[C@H]1C: barrier 392 ± 2 kJ/mol, reaction energy +91 ± 2 kJ/mol

CC(=S)C(C)(O)Cl
→ CC(=O)C(C)=S.Cl: barrier 149 ± 2 kJ/mol, reaction energy +43 ± 2 kJ/mol
→ C=C(O)C(C)=S.Cl: barrier 183 ± 2 kJ/mol, reaction energy +60 ± 2 kJ/mol
→ C[C@]1(S)O[C@]1(C)Cl: barrier 228 ± 2 kJ/mol, reaction energy +69 ± 2 kJ/mol
→ C/C(Cl)=C(\C)SO: barrier 324 ± 2 kJ/mol, reaction energy +73 ± 2 kJ/mol
→ C=C(Cl)C(C)=S.O: barrier 333 ± 2 kJ/mol, reaction energy +86 ± 2 kJ/mol

CB1SC1CC(=S)C(C)C
→ CB(S)/C=C/C(=S)C(C)C: barrier 199 ± 9 kJ/mol, reaction energy -38 ± 3 kJ/mol
→ CBC(=S)CC(=S)C(C)C: barrier 209 ± 3 kJ/mol, reaction energy +95 ± 3 kJ/mol
→ CB1SC1CC(S)=C(C)C: barrier 220 ± 3 kJ/mol, reaction energy +3 ± 3 kJ/mol
→ CC(C)C1=CC2S[B-]2(C)[SH+]1: barrier 257 ± 3 kJ/mol, reaction energy -16 ± 3 kJ/mol

CC1(C#CC#N)CCS1
→ C=C.CC(=S)C#CC#N: barrier 241 ± 9 kJ/mol, reaction energy +111 ± 3 kJ/mol
→ CC(=C=CC#N)CC=S: barrier 256 ± 3 kJ/mol, reaction energy +4 ± 3 kJ/mol

C/C=C/CC(Cl)OC
→ C/C=C/C(CCl)OC: barrier 286 ± 2 kJ/mol, reaction energy +19 ± 2 kJ/mol
→ C/C=C/CC=O.CCl: barrier 315 ± 2 kJ/mol, reaction energy +39 ± 2 kJ/mol
→ C.C/C=C/CC(=O)Cl: barrier 373 ± 9 kJ/mol, reaction energy -28 ± 2 kJ/mol
→ CC[C@H]1CO[C@H](Cl)C1: barrier 421 ± 2 kJ/mol, reaction energy -75 ± 2 kJ/mol
→ C/C=C(\C)CC(O)Cl: barrier 498 ± 2 kJ/mol, reaction energy -42 ± 2 kJ/mol

COC(/C=C/Br)CCl
→ C=O.ClC/C=C/CBr: barrier 207 ± 2 kJ/mol, reaction energy +35 ± 2 kJ/mol
→ C=O.ClC/C=C\CBr: barrier 216 ± 2 kJ/mol, reaction energy +41 ± 2 kJ/mol
→ C=C(/C=C/Br)OC.Cl: barrier 266 ± 2 kJ/mol, reaction energy +38 ± 2 kJ/mol
→ CO.Cl/C=C/C=C/Br: barrier 298 ± 2 kJ/mol, reaction energy +59 ± 2 kJ/mol
→ CC(Br)CC(=O)CCl: barrier 368 ± 2 kJ/mol, reaction energy -116 ± 2 kJ/mol

CC(O)(Br)N=O.CNOC(C)=N
→ C=C(NN(O)C(C)(O)Br)ONC: barrier 123 ± 4 kJ/mol, reaction energy +16 ± 4 kJ/mol

CC(S)CC#CS
→ C=C=CS.CC=S: barrier 189 ± 2 kJ/mol, reaction energy +103 ± 2 kJ/mol
→ CC(S)CC=C=S: barrier 192 ± 2 kJ/mol, reaction energy -49 ± 2 kJ/mol
→ CC1CC(S)=CS1: barrier 250 ± 2 kJ/mol, reaction energy -139 ± 2 kJ/mol

C1C[C@H]2S[C@H]2N1.O[C@@H]1C[C@H]1O
→ O[C@@H](C=[OH+])C[C@@H]1CCN[C@@H]1[S-]: barrier 305 ± 9 kJ/mol, reaction energy +90 ± 9 kJ/mol

CC1=CC[C@]2(C=N)C[C@@]1(C)S2
→ C#N.CC1=CC[C@@H]2C[C@@]1(C)S2: barrier 439 ± 9 kJ/mol, reaction energy +51 ± 3 kJ/mol

O=C=C1C(O)=C2CC1O2
→ O=C=C1[C@H]2C[C@]1(O)[C]O2: barrier 42 ± 2 kJ/mol, reaction energy -45 ± 2 kJ/mol
→ O=C=C1C(=O)[C@H]2C[C@@H]1O2: barrier 64 ± 2 kJ/mol, reaction energy -293 ± 2 kJ/mol
→ C=C=C(O)C(=C=O)C=O: barrier 100 ± 9 kJ/mol, reaction energy -271 ± 2 kJ/mol